Computed barriers for different R in [R][SiH2]Cl with furan (addition) (electronic energies, gas phase; relative to separate molecules; lowest routes found)

R = phenoxy: Cl[SiH2]Oc1ccccc1.c1ccoc1 → Cl[Si@H](Oc1ccccc1)[C@H]1C=CCO1

R,barrier / kJ/mol,reaction energy / kJ/mol
chloro,138 ± 2,-39 ± 2
methoxymethyl,144 ± 3,-30 ± 3
phenoxy,145 ± 4,-35 ± 4
2-thienyl,145 ± 4,-42 ± 4
propargyl,146 ± 3,-36 ± 3
H,148 ± 2,-33 ± 2
allyl,149 ± 3,-36 ± 3